[1,5] hydrogen shift, calculated (gas phase, no zero-point energy; closed-shell steps only; machine-learned potential)

(barrier; kJ/mol)
Cc1nnc(/C(=C\S)CS)o1 → CC1=NN/C(=C(\C=S)CS)O1: 34 ± 3
CC(C(=O)CC=O)=[N+]([O-])[O-] → C/C(C(=O)/C=C/[O-])=[N+](\[O-])O: 74 ± 3
N/C=C(/O)C(F)=C=S → N=C/C(O)=C(/F)C=S: 86 ± 9
CC1CCC=C1C#C/N=C\O → CC1CCC=C1C=C=NC=O: 108 ± 3
CC1=CCC=C1N=O → CC1=C(N=O)CC=C1: 113 ± 2
CC1=CN=C2SCCCC12 → CC1C=NC2=C1CCCS2: 129 ± 3
CC1=CCC(CCO)=C1 → CC1=CC(CCO)=CC1: 133 ± 2
C[C@H]1/C(=C/C(Cl)=C=C=O)[C@H]1C → CC1=C(/C=C(/Cl)C=C=O)C1C: 149 ± 3
C=C/C(NO)=C(/Br)CC → C/C=C(Br)/C(=C\C)NO: 161 ± 3
Cc1[nH]cnc1Br → CC1=NCN=C1Br: 207 ± 2
CC1=CCSC=N1 → CC1=NCSC=C1: 208 ± 2
BNC(=C=C(C)N)CO → [BH2-]=NC(=C=C(C)[NH3+])CO: 228 ± 3
BC(C#CC(=N)C(C)C)CCl → BC(=C=C=C(N)C(C)C)CCl: 277 ± 3
C=C/C(C)=C/C=O → C/C=C(/C)C=C=O: 309 ± 1
CC(C#CC=N)N=O → CC(=C=C=CN)N=O: 312 ± 3
COC1=C(O)N=C=C1 → COC1=CC=NC1=O: 318 ± 9